Isomers, calculated energies in kcal/mol (electronic energies, gas phase; best shapes found; ±0.4 kcal/mol)

C=CCC1C=C(C)CC1 < C=C/C=C/CCC(=C)C < C=CC(C=C)CC(=C)C < C=C(C)CCC1C=CC1
0.0, 14.1, 20.8, 26.1

N#Cn1nccn1 < N#Cn1ccnn1 < N#C/N=C/C=[N+]=[N-] < N#CC1C=NN=N1
0.0, 2.7, 9.7, 15.7

COC1=C[C@@H](C)O[C@@H](O)C1 < CC(=C=O)[C@@H](C)O[C@H](C)O < COC1=C[C@@H](C)O[C@H](C)O1 < COC#C[C@@H](C)O[C@H](C)O
0.0, 3.2, 4.4, 44.3

CC(=O)Nn1nccn1 < CC(=O)Nn1ccnn1 < C[C@@]12NN3[C@@H](C=NN31)O2
0.0, 3.4, 66.7